Calculated start, saddle point and product (gas phase, no zero-point energy; ±0.03 eV)

COC(=O)/C(=C\C(=O)[O-])c1ccccc1 → COC(C(=O)[O-])C(=C=O)c1ccccc1 ([1,3] shift of a group)

24
reactant, positions in Å
O -0.334 -2.069 0.722
C 0.485 -1.438 0.090
O 2.433 -0.430 -3.223
C 1.414 -0.931 -2.706
O 0.931 -2.077 -2.811
C 0.639 0.056 -1.838
C 0.221 -0.132 -0.573
C -0.570 0.860 0.182
C -0.530 0.899 1.581
C -1.246 1.852 2.295
C -2.029 2.789 1.629
C -2.091 2.753 0.239
C -1.377 1.798 -0.472
H 0.432 1.007 -2.316
H 0.065 0.170 2.113
H -1.193 1.861 3.376
H -2.593 3.528 2.182
H -2.710 3.464 -0.293
H -1.455 1.764 -1.550
C 1.965 -3.227 0.169
O 1.749 -1.842 -0.079
H 1.875 -3.449 1.233
H 2.971 -3.430 -0.184
H 1.244 -3.813 -0.393

24
transition state, 1.94 eV above the reactant
O 1.485 -1.214 1.898
C 1.323 -0.818 0.762
O 1.260 -2.228 -2.710
C 0.740 -1.153 -2.443
O -0.216 -0.499 -2.947
C 1.057 -0.183 -1.356
C 0.384 -0.205 -0.046
C -0.773 0.545 0.366
C -1.159 0.587 1.721
C -2.251 1.339 2.126
C -2.996 2.075 1.204
C -2.633 2.028 -0.138
C -1.546 1.271 -0.560
H 1.484 0.746 -1.732
H -0.582 0.022 2.441
H -2.522 1.356 3.174
H -3.846 2.662 1.526
H -3.207 2.580 -0.872
H -1.297 1.206 -1.610
C 3.152 -2.106 -0.293
O 2.452 -0.861 -0.209
H 3.208 -2.524 0.711
H 4.152 -1.892 -0.665
H 2.629 -2.769 -0.979

24
product, 1.04 eV relative to the reactant
O 2.210 -0.984 2.145
C 1.539 -0.530 1.303
O 0.103 -1.821 -1.786
C 0.518 -0.694 -2.117
O 0.368 -0.056 -3.181
C 1.381 0.056 -1.040
C 0.775 -0.031 0.353
C -0.567 0.463 0.664
C -1.089 0.419 1.966
C -2.353 0.916 2.248
C -3.131 1.473 1.238
C -2.625 1.518 -0.056
C -1.360 1.020 -0.348
H 1.439 1.105 -1.332
H -0.498 -0.013 2.764
H -2.731 0.865 3.260
H -4.118 1.860 1.456
H -3.220 1.938 -0.856
H -0.997 1.046 -1.367
C 2.930 -1.781 -1.198
O 2.736 -0.390 -0.997
H 2.300 -2.382 -0.541
H 3.982 -1.963 -0.981
H 2.705 -2.067 -2.226

Bond lengths, start to saddle to product (Å; atoms in order): C2-O21 1.34, 1.49, 2.60; C6-O21 2.82, 1.93, 1.43